Isomers, calculated energies in kcal/mol (electronic energies, gas phase; best shapes found; from a machine-learned potential, ±0.6 kcal/mol)

isomer,energy
CC1(C)CSCC(=O)C1,0
CC1(C)CSCCC1=O,0
CC1(C)C=C(O)CSC1,10
CC(C)(C)CC(=O)C=S,21
CC(C)(C)CSC=C=O,24
CSCC(C)(C)C=C=O,26
C=C(O)CC(C)(C)C=S,29

isomer,energy
C[C@@]12CS[C@@H](N1)SC2,0
CC1(CS)CSC=N1,0
C/C(CCS)=N/C=S,18
CC12CSCN1SC2,22
[C-]#[N+]C(C)(CS)CS,24
CC1(CS)CS[C]N1,28

isomer,energy
CO[C@]1(C)[C@H](C)OCN1N,0
CO[C@]1(C)[C@H](C)[C@H](O)N1N,2
CO[C@]1(C)[C@@H](C)NN1CO,12
C=CC(C)(OC)N(N)CO,13
C=[C-]C(C)(OC)[NH+](N)CO,75

isomer,energy
COC1(C)COSOC1,0
COC(C)(C=O)COS,3
CO[C@]1(COS)C[C@@H]1O,20

isomer,energy
CC#C[SiH](CNC(=O)O)OC,0
C=C=C(C(=O)O)[SiH](CN)OC,17
C=CC(=C(O)O)[SiH](C=N)OC,27
C=C=C1[SiH](OC)CNC1(O)O,27

isomer,energy
C[C@H]1OP2SC=C1N(C)[C@@H]2C,0
C=N[C@H](C)P1O[C@H](C)/C1=C/S,0
C[C@H]1N(C)[C@@]2(C=S)[C@@H](C)OP12,6
C=CP1O[C@H](C)[C@]1(C=S)NC,10

isomer,energy
NN1C=NOC1CO,0
NNC1COC=NO1,3
NN1[C@H]2CO[C@@H]1NO2,8

isomer,energy
O[SiH2]CC1C=CCNC1,0
O[C@H]1[C@H]2CNC[C@@H]1[SiH2]C2,18
OC1=CCNCC1C[SiH3],34
C=NCC/C(O)=C\C[SiH3],49
C=NCC/C(O)=C/C[SiH3],50
C=NCC(C[SiH3])C(=C)O,51
O=C=CCNCCC[SiH3],51
C=NC/C=C(/O)CC[SiH3],53

isomer,energy
O[C@H](Cl)[C@H]1CC=NO1,0
Cl[C@H]1O[C@@H]2C[C@H]1ON2,12
Cl[C@H]1ON2CC[C@H]1O2,33
ON1CC=CC(Cl)O1,40

isomer,energy
OCC1(F)CNCN1,0
NC1(F)CNCOC1,1
N[C@H]1COCN[C@H]1F,3
NC1(CF)CNCO1,5
C=NCC(N)(F)CO,7
COCNCC(=N)F,15
[NH3+]C1(F)[CH-]NCOC1,72